[R]C=CN(C)C with methoxide (hydrogen transfer between molecules): calculated barriers against R (gas phase, electronic energies; relative to the pair in contact; lowest routes found; from a machine-learned potential, ±3 kJ/mol)

R = fluoro: CN(C)/C=C/F.C[O-] → CN(C)/C=[C-]/F.CO

barrier, kJ/mol
CN(C)/C=C/S(C)=O.C[O-] → CN(C)C=C=S(C)[O-].CO: 11
CN(C)/C=C/F.C[O-] → CN(C)/C=[C-]/F.CO: 23
CS/C=C/N(C)C.C[O-] → CO.CS/[C-]=C/N(C)C: 23
CN(C)/C=C/[SiH3].C[O-] → CN(C)/C=[C-]/[SiH3].CO: 23
CN(C)/C=C/P(C)C.C[O-] → CN(C)/C=[C-]/P(C)C.CO: 26
C=C/C=C/N(C)C.C[O-] → C=C/[C-]=C/N(C)C.CO: 62